Isomers by computed energy, kJ/mol (gas phase, electronic energies; best shapes found)

isomer,energy
COP(=O)(OC)OCC(C)C,0
COP1(O)(OC)CC(C)CO1,137 ± 3
COP1(O)(OCC(C)C)CO1,204 ± 3
CO[PH]1(OC)OCC(C)CO1,208 ± 3

isomer,energy
COC1CC(=O)OCO1,0
CC1OCOC(=O)CO1,4 ± 2
O[C@@]12CO[C@@H](C1)OCO2,26 ± 2
O=C1COC(OCO)C1,31 ± 2
O=CCC1(O)COCO1,40 ± 2
OCOC1C=C(O)CO1,75 ± 2
OCOC1CC(O)=CO1,83 ± 2